[4+2] cycloaddition, calculated (gas phase, electronic energies; relative to separate molecules; ±0.8 kcal/mol)

reaction energy, barrier in kcal/mol
C=C(C)OPC.O=C1C=CC=N1>>CPO[C@@]1(C)C[C@@H]2C=CN1C2=O  -18.6  14.1
C=NC1=C(Br)C1.N=C=C=CF>>N=C=C1CN=C2C[C@@]2(Br)[C@@H]1F  -59.5  14.1
Clc1cc[nH]c1.O=C1BNC1=O>>O=C1NB[C@@]12O[C@@H]1C=C(Cl)[C@H]2N1  3.8  16.5
C1NC2=C(C2)O1.O=C=NC1=CC1>>O=C1N=C2C[C@@H]2[C@]23C[C@]12OCN3  -88.0  5.0
C=NC1=C(Br)C1.N=C=C=CF>>N=C=C1[C@@H](F)CN=C2C[C@@]12Br  -62.1  20.0
Clc1cc[nH]c1.O=C1BNC1=O>>O=C1BN[C@@]12O[C@H]1C=C(Cl)[C@@H]2N1  19.2  32.0
C/C=C(\Cl)N=O.O=CC(=O)CF>>C[C@@H]1O[C@H](C(=O)CF)ON=C1Cl  -32.2  14.0
C=C(C)OPC.O=C1C=CC=N1>>CPO[C@@]1(C)CN2C=C[C@@H]1C2=O  -12.0  25.4
C=CC(=C)ON.OC1CC(=S)C1>>NOC1=CCS[C@]2(C1)C[C@@H](O)C2  -40.3  15.3
C#CC(N)(N)S.C1=NCON=C1>>NC(N)(S)C1=CN2C=CN1OC2  -19.0  37.8
O=C(Cl)C1=NS1.SN1C=C1>>SN1[C@@H]2OC(Cl)=C3SN3[C@@H]21  -44.2  2.7
C#CC(P)OC.O=C=C1CC=N1>>CO[C@@H](P)C1=C[C@H]2CC(=N2)C1=O  -23.8  25.2